Ring closure (ring of 4), calculated barrier and reaction energy (electronic energies, gas phase; closed-shell steps only; machine-learned potential, ±0.6 kcal/mol)

(barrier, reaction energy; kcal/mol)
C=CC(=C)C(Cl)C=C → C=CC(Cl)C1=CCC1: 45.2, 8.3
C=NC1=COCNC1 → C1NCC2=NCC2O1: 36.1, 10.7
C=C(C)c1ccc[nH]1 → CC1=C2NC=CC2C1: 63.6, 47.0
C=CC(=C)N(C)CC → CCN(C)C1=CCC1: 42.8, 5.3
[BH3-][O+](C)Cc1ccc([N+](=O)[O-])cc1 → [BH3-][O+](C)CC1=CC2O[N+]([O-])=C2C=C1: 67.1, 55.0
O=Cc1ccc(F)[nH]1 → FC1=CC2OC=C2N1: 77.3, 70.3
S=C1OCC2C=C12 → C1OC2=C3[C@@H](S2)[C@@H]13: 59.2, 36.4
C=C(S)/C(C)=C\NC → CNC1CC(S)=C1C: 48.8, 8.5
C=CO/C(C=C)=C/NC → C=COC1=CCC1NC: 51.2, 9.1
C=C(N)/C(C)=C(/C)CO → CC1=C(N)CC1(C)CO: 41.2, 2.0
C=C/N=C/C(C)O → C[C@@H](O)[C@H]1CC=N1: 45.4, 7.3
C=C(C)N=C=C(C=O)N=O → CC1=N/C(=C(\C=O)N=O)C1: 37.2, 3.1